Isomers, calculated energies in kJ/mol (gas phase, no zero-point energy; best shapes found; from a machine-learned potential, ±3 kJ/mol)

CC(C=O)C(=C=O)CO < C=C(O)/C(=C\C=O)CO < O=CC1CC(O)=C1CO < OC[C@@]12C(O)=C[C@@H]1[C@@H]2O
0, 16, 33, 163

---

NC/C=C/CSC(=O)F < NC[C@@H]1C[C@H]1SC(=O)F < NC[C@@H]1C=C[C@@](F)(S)O1 < C=CC(CN)OC(F)=S
0, 24, 44, 79

---

C[C@@H]1CN[C@](F)(Cl)C1(C)C < C=C(C)C(C)(C)C(N)(F)Cl < CC1(C)C[C@@]1(C)[C@@](N)(F)Cl
0, 54, 81

---

COC/C=N/C(Cl)PN < NPC(Cl)NC1COC1 < NPC(Cl)N[C-]1C[OH+]C1
0, 14, 366